Calculated barriers (gas phase, no zero-point energy; relative to separate molecules; from a machine-learned potential, ±5 kJ/mol)

# CNC.COC(=O)/C=C/c1ccc(F)cc1

| product | barrier (kJ/mol) |
|---|---|
| COC(=O)C(Cc1ccc(F)cc1)N(C)C | 206 |